Computed reactions, easiest found (gas phase, no zero-point energy; relative to separate molecules; products apart, ions in contact; closed-shell steps only)

reaction, reaction energy, barrier (eV)
C=C=C=C(C)C(C)N>>C=CC#CC.CC=N  +0.46 ± 0.02  2.09 ± 0.02
C=C=C=C(C)C(C)N>>C=CC#CC.C=CN  +0.59 ± 0.02  2.43 ± 0.02
C=C1C[C@H](C)[C@@]1(O)OC>>C=O.CC1=C(O)C(C)C1  +0.63 ± 0.02  2.20 ± 0.02
C=C1C[C@H](C)[C@@]1(O)OC>>C=CC(O)(OC)C(=C)C  -0.11 ± 0.02  2.63 ± 0.09
C=C1C[C@H](C)[C@@]1(O)OC>>C=C(CCC)C(=O)OC  -1.35 ± 0.02  3.25 ± 0.02
C=C1C[C@H](C)[C@@]1(O)OC>>C[C@H]1C[C@H]2CCO[C@@]21O  +0.23 ± 0.02  4.51 ± 0.02
C=C=C(N=C(O)O)NC>>C=C/C(=N\C(=O)O)NC  -1.58 ± 0.03  0.16 ± 0.03
C=C=C(N=C(O)O)NC>>C=C=C=NC(=O)O.CN  +1.05 ± 0.03  1.04 ± 0.03
C=C=C(N=C(O)O)NC>>C=C1C(NC)=NC1(O)O  -0.22 ± 0.03  1.33 ± 0.03
C=C=C(N=C(O)O)NC>>C=C=C(NC)NC(=O)O  -0.65 ± 0.03  1.43 ± 0.03
C=C/C=C(\O)C(=O)N(C)OC>>C/C=C\C(=O)C(=O)N(C)OC  -0.09 ± 0.03  1.26 ± 0.03
C=C/C=C(\O)C(=O)N(C)OC>>C=C/C=C(O)/C(O)=N/C.C=O  -0.61 ± 0.03  2.45 ± 0.03
C=C/C=C(\O)C(=O)N(C)OC>>CON(C)C(=O)C(=O)C1CC1  +0.11 ± 0.03  2.85 ± 0.09
CSCCN1OCN=C1S>>CSCCN1OCNC1=S  -0.51 ± 0.03  1.42 ± 0.03
CSCCN1OCN=C1S>>CSCC[NH+]1OCN=C1[S-]  +0.38 ± 0.03  1.63 ± 0.03
CSCCN1OCN=C1S>>C=CSC.SC1=NOCN1  +0.81 ± 0.03  2.38 ± 0.03
CSCCN1OCN=C1S>>CSC/C=N/C(S)=N\CO  -1.08 ± 0.03  2.39 ± 0.09
CSCCN1OCN=C1S>>CCSC.Sc1ncon1  -0.47 ± 0.03  2.74 ± 0.03
CSC1NC(Cl)=C(C(C)=O)[SiH2]1>>CC(=O)C1=C(Cl)N=C[SiH2]1.CS  +1.19 ± 0.03  2.44 ± 0.03
CSC1NC(Cl)=C(C(C)=O)[SiH2]1>>CSC/[SiH]=C(\C(=N)Cl)C(C)=O  +1.05 ± 0.03  2.84 ± 0.03
CSC1NC(Cl)=C(C(C)=O)[SiH2]1>>CC(=O)[C@]1(C)[SiH2][C@@H]([S-])[NH+]=C1Cl  +1.03 ± 0.03  3.25 ± 0.09
CSC1NC(Cl)=C(C(C)=O)[SiH2]1>>CS[C@H]1N=C(Cl)[C@H](C(C)=O)[SiH2]1  +0.04 ± 0.03  4.09 ± 0.04
CNC#CC(=S)CCl>>CN=C=C=C(S)CCl  +0.17 ± 0.03  1.61 ± 0.02
CNC#CC(=S)CCl>>CNC1=C=C(CCl)S1  +1.45 ± 0.02  2.09 ± 0.03
CNC#CC(=S)CCl>>C/N=C\C1=C(CCl)S1  +0.63 ± 0.02  3.09 ± 0.02
CNC#CC(=S)CCl>>CN1C=C1C(=S)CCl  +1.56 ± 0.03  3.12 ± 0.02
CNC#CC(=S)CCl>>C/N=C/C1=C(CCl)S1  +0.57 ± 0.02  3.12 ± 0.02
S=C1CC=NO1.S=CC(S)SS>>SSC(S)CSSc1ccno1  -1.45 ± 0.04  0.71 ± 0.04
S=C1CC=NO1.S=CC(S)SS>>S=C[C@H](S)SS[C@@H]1CC(=S)ON1  -0.57 ± 0.04  1.56 ± 0.04
S=C1CC=NO1.S=CC(S)SS>>S=C[C@H](S)SSS[C@@H]1CC=NO1  -0.68 ± 0.04  2.68 ± 0.04
BC(=C=O)C(=C)C(C)S>>BC1=C(C(C)S)CC1=O  +0.54 ± 0.03  1.57 ± 0.03
BC(=C=O)C(=C)C(C)S>>B[C@H]1C(=C)[C@@H](C)SC1=O  -0.39 ± 0.03  1.88 ± 0.03
BC(=C=O)C(=C)C(C)S>>BC1=C(C)C(C)SC1=O  -0.98 ± 0.03  2.17 ± 0.03
BC(=C=O)C(=C)C(C)S>>BC1=C(O)SC(C)C1=C  -0.45 ± 0.03  2.18 ± 0.03
BC(=C=O)C(=C)C(C)S>>B/C(=C\[O-])C(=C)C(C)=[SH+]  +2.18 ± 0.09  2.24 ± 0.09
C=C(C)N(/C=C/C)C(C)NC>>C/C=C/N=C(C)C.C/C=N/C  +0.24 ± 0.03  1.68 ± 0.03
C=C(C)N(/C=C/C)C(C)NC>>C/C=N\C.C=C(C)/N=C/CC  +0.47 ± 0.03  1.82 ± 0.03
C=C(C)N(/C=C/C)C(C)NC>>C/C=N\C.C=C(C)N/C=C/C  +0.57 ± 0.03  2.38 ± 0.03
NCCN(CO)CS>>OCN1CC[NH2+]C1.[SH-]  +0.26 ± 0.02  1.21 ± 0.02
NCCN(CO)CS>>NCC[NH+](CO)C[S-]  +0.68 ± 0.02  1.29 ± 0.02
NCCN(CO)CS>>C=O.NCCNCS  +0.78 ± 0.02  1.80 ± 0.02
NCCN(CO)CS>>C=CN(CO)CS.N  +0.37 ± 0.02  3.00 ± 0.02
CNSCCOC(Br)=C(C)C>>C=CSNC.CC(C)C(=O)Br  -0.09 ± 0.03  1.68 ± 0.03
CNSCCOC(Br)=C(C)C>>CC(C)=C=O.CNSCCBr  +0.33 ± 0.03  3.05 ± 0.04